Isomers by computed energy, kJ/mol (electronic energies, gas phase; best shapes found; from a machine-learned potential, ±3 kJ/mol)

| isomer | energy |
|---|---|
| C=NCC1NCC(C)=C1ON | 0 |
| C=C1CN=CCN(C)C1ON | 15 |
| C=C1CN[C@H]2CN(C)[C@@]12ON | 26 |
| C=CNCC(=C)/C(=N/C)ON | 28 |